Computed reactions and barriers (gas phase, electronic energies; reactants and products apart; closed-shell steps only)

CC(C)(C[C:1](=S)Cl)N=[NH:2] → CC1(C)C[C:1]([S-])(Cl)[NH+:2]=N1 (ring closure (ring of 5)): formed C1-N2; barrier 50 ± 3 kJ/mol, ΔE = +14 ± 3 kJ/mol

C[C:1](C)(N=[NH:4])[CH2:2]C(Cl)=[S:3] → C[C:1](C)=N[NH:4][S:3]C(Cl)=[CH2:2] ([3,3] sigmatropic shift): broken C1-C2; formed S3-N4; barrier 137 ± 3 kJ/mol, ΔE = +41 ± 3 kJ/mol

CC(C)(N=N)[CH2:1][C:2](=S)[Cl:3] → CC(C)(N=N)[CH:1]=[C:2]=S.[ClH:3] (loss of hydrogen chloride): broken C1-H4, C2-Cl3; formed Cl3-H4; barrier 188 ± 3 kJ/mol, ΔE = +89 ± 3 kJ/mol

CC(C)(N=N)[CH2:1]C(Cl)=[S:2] → CC(C)(N=N)/[CH:1]=C(/Cl)[SH:2] ([1,3] hydrogen shift): broken C1-H3; formed S2-H3; barrier 269 ± 3 kJ/mol, ΔE = +31 ± 3 kJ/mol

C/C(=C(\S)C(S)=[CH2:1])[NH2:2] → CC(/C(S)=C(/S)[CH3:1])=[NH:2] ([1,5] hydrogen shift): broken N2-H3; formed C1-H3; barrier 117 ± 2 kJ/mol, ΔE = -8 ± 2 kJ/mol

C/[C:3](N)=C(/C(S)=[CH2:1])[SH:2] → C[C:3]1(N)/C(=C(\S)[CH3:1])[S:2]1 (rearrangement): broken S2-H4; formed C1-H4, S2-C3; barrier 135 ± 3 kJ/mol, ΔE = +13 ± 2 kJ/mol

C/[C:2](N)=C(\S)C(S)=[CH2:1] → C[C:2]1(N)C(S)=C(S)[CH2:1]1 (ring closure (ring of 4)): formed C1-C2; barrier 190 ± 2 kJ/mol, ΔE = +29 ± 2 kJ/mol

C=[C:1](/C(S)=C(/C)[NH2:3])[SH:2] → C=[C:1]=C(S)C(C)=[NH:3].[SH2:2] (loss of hydrogen sulfide): broken C1-S2, N3-H4; formed S2-H4; barrier 197 ± 2 kJ/mol, ΔE = +133 ± 2 kJ/mol

OCOC[SH:1].S/[CH:2]=[N:3]/OCCl → OCOC[S:1][CH:2](S)[NH:3]OCCl (addition): broken S1-H4; formed S1-C2, H4-N3; barrier 215 ± 3 kJ/mol, ΔE = -43 ± 3 kJ/mol

C[SiH2]/[CH:1]=N/[CH:2]1C[S:3]1 → C[SiH2][CH:1]1N=[CH:2]C[S:3]1 ([1,3] shift of a group): broken C2-S3; formed C1-S3; barrier 118 ± 2 kJ/mol, ΔE = -88 ± 2 kJ/mol

C[SiH2]/[CH:1]=N/[CH:2]1[CH2:3][S:4]1 → C[SiH2][CH2:1]/N=[CH:2]\[CH:3]=[S:4] (rearrangement): broken C2-S4, C3-H5; formed C1-H5; barrier 198 ± 2 kJ/mol, ΔE = +7 ± 2 kJ/mol

C[SiH2]/C=N/[CH:1]1[CH2:2][S:3]1 → C[SiH2]/C=N/[CH:1]=[CH:2]\[SH:3] (rearrangement): broken C1-S3, C2-H4; formed S3-H4; barrier 204 ± 9 kJ/mol, ΔE = -11 ± 2 kJ/mol

C[SiH2]/[CH:1]=N/[CH:2]1S[CH2:3]1 → C[SiH2][CH:1]1N=[CH:2]S[CH2:3]1 ([1,3] shift of a group): broken C2-C3; formed C1-C3; barrier 207 ± 2 kJ/mol, ΔE = -95 ± 2 kJ/mol

C[SiH2:1]/C=N/[CH:2]1C[S:3]1 → C/[SiH:1]=C\N=[CH:2]\C[SH:3] (rearrangement): broken Si1-H4, C2-S3; formed S3-H4; barrier 237 ± 2 kJ/mol, ΔE = +67 ± 2 kJ/mol

F[C@@]1(Cl)ON=C[C@H:1]2C1=C[S:2]2 → FC1(Cl)ON=C[CH:1]=C1C=[S:2] (ring opening): broken C1-S2; barrier 79 ± 3 kJ/mol, ΔE = -54 ± 3 kJ/mol

Cl[C@:2]1([F:1])ON=C[C@H:3]2C1=C[S:4]2 → Cl[C:2]1=C(C=[S:4])[CH:3]([F:1])C=NO1 (rearrangement): broken F1-C2, C3-S4; formed F1-C3; barrier 257 ± 3 kJ/mol, ΔE = -44 ± 3 kJ/mol

F[C@]1(Cl)C2=CS[C@H:2]2C=N[O:1]1 → FC1(Cl)C2=CS[C:2]2=C[N-][OH+:1]1 (hydrogen shift): broken C2-H3; formed O1-H3; barrier 269 ± 3 kJ/mol, ΔE = +225 ± 3 kJ/mol

F[C@:1]1(Cl)C2=[CH:4]S[C@H]2[CH:3]=N[O:2]1 → F/[C:1](Cl)=C1\[C@H]2S[C@@H:4]1[C@H:3]2N=[O:2] ([3,3] sigmatropic shift): broken C1-O2; formed C3-C4; barrier 310 ± 9 kJ/mol, ΔE = +222 ± 3 kJ/mol

COCC/C=C/[CH+][CH:1]1[CH2:2][CH2:3]1 → COCC/C=C/[CH+]/[CH:1]=[CH:2]/[CH3:3] (rearrangement): broken C1-C3, C2-H4; formed C3-H4; barrier 184 ± 9 kJ/mol, ΔE = -54 ± 2 kJ/mol

C(C/[CH:1]=[CH:2]/[CH+:3]C1CC1)O[CH3:4] → C(C[C@@H:1]1[CH2:2][C@H:3]1C1CC1)[O+]=[CH2:4] (rearrangement): broken C4-H5; formed C1-C3, C2-H5; barrier 334 ± 9 kJ/mol, ΔE = +76 ± 2 kJ/mol

CC(Br)CC[PH2:3].CC(C(C)=[NH:2])=[NH:1] → C/C(=C(\C)[NH2:2])[NH:1][PH:3]CCC(C)Br (addition): broken P3-H4; formed N1-P3, N2-H4; barrier 140 ± 9 kJ/mol, ΔE = -83 ± 4 kJ/mol

C1C[PH:3][C:2]1=[CH2:1] → C1C[P:3]2[CH2:1][CH:2]12 (rearrangement): broken P3-H4; formed C1-P3, C2-H4; barrier 207 ± 8 kJ/mol, ΔE = -27 ± 2 kJ/mol

C1C[PH:2]C1=[CH2:1] → C1C[P:2]=C1[CH3:1] (rearrangement): broken P2-H3; formed C1-H3; barrier 234 ± 1 kJ/mol, ΔE = -25 ± 1 kJ/mol

C=C1[CH2:1][CH2:2][PH:3]1 → C=C1[CH:1]([CH3:2])[PH:3]1 (rearrangement): broken C1-H4, C2-P3; formed C1-P3, C2-H4; barrier 338 ± 9 kJ/mol, ΔE = +34 ± 1 kJ/mol

C1(=[CH2:1])[CH2:2][CH2:3][PH:4]1 → C([CH3:1])([CH:2]=[CH2:3])=[PH:4] (rearrangement): broken C2-H5, C3-P4; formed C1-H5; barrier 339 ± 2 kJ/mol, ΔE = -12 ± 1 kJ/mol

CN(C)[C:1](CC#N)([OH:2])[F:3] → CN(C)[C:1](CC#N)=[O:2].[FH:3] (loss of hydrogen fluoride): broken C1-F3, O2-H4; formed F3-H4; barrier 100 ± 3 kJ/mol, ΔE = -12 ± 3 kJ/mol

CN(C)[C:1](F)([OH:2])[CH2:3]C#[N:4] → C(=[CH2:3])=[NH:4].CN(C)[C:1](F)=[O:2] (fragmentation): broken C1-C3, O2-H5; formed N4-H5; barrier 215 ± 3 kJ/mol, ΔE = +88 ± 3 kJ/mol

CN(C)[C:1](F)([OH:2])[CH2:3]C#N → CN(C)/[C:1](F)=[CH:3]/C#N.[OH2:2] (loss of water): broken C1-O2, C3-H4; formed O2-H4; barrier 252 ± 3 kJ/mol, ΔE = +75 ± 3 kJ/mol

CCCC[CH2:1][N:2](C)[OH:3] → CCCC/[CH:1]=[N:2]/C.[OH2:3] (loss of water): broken C1-H4, N2-O3; formed O3-H4; barrier 252 ± 2 kJ/mol, ΔE = -102 ± 2 kJ/mol

CCCCC[N:1]([CH3:2])[OH:3] → CCCCC[N:1]=[CH2:2].[OH2:3] (loss of water): broken N1-O3, C2-H4; formed O3-H4; barrier 259 ± 2 kJ/mol, ΔE = -88 ± 2 kJ/mol

CCCC[CH2:1][N:2](C)[OH:3] → CCCC[CH3:1].C[N:2]=[O:3] (fragmentation): broken C1-N2, O3-H4; formed C1-H4; barrier 443 ± 2 kJ/mol, ΔE = +91 ± 2 kJ/mol

CS[C@]1(C)C[Si@]1([NH2:1])[SH:2] → CS[C@]1(C)C[Si@]1([NH3+:1])[S-:2] ([1,3] hydrogen shift): broken S2-H3; formed N1-H3; barrier 127 ± 2 kJ/mol, ΔE = +47 ± 2 kJ/mol

CS[C@:1]1(C)C[Si@:2]1(N)[SH:3] → CS[CH:1](C)C[Si:2](N)=[S:3] (rearrangement): broken C1-Si2, S3-H4; formed C1-H4; barrier 136 ± 2 kJ/mol, ΔE = -103 ± 2 kJ/mol

C[S:1][C@:2]1(C)[CH2:3][Si@:4]1(N)[SH:5] → C[SH+:1][Si:4](N)([C:2](C)=[CH2:3])[S-:5] (rearrangement): broken S1-C2, C3-Si4, S5-H6; formed S1-Si4, S1-H6; barrier 136 ± 2 kJ/mol, ΔE = -57 ± 2 kJ/mol

CS[C@]1(C)[CH2:1][Si@:2]1(N)[SH:3] → CSC(C)([CH3:1])[Si:2](N)=[S:3] (rearrangement): broken C1-Si2, S3-H4; formed C1-H4; barrier 141 ± 2 kJ/mol, ΔE = -103 ± 2 kJ/mol

N[C@H]1CC[C@@H:1]([CH2:2][F:3])N1N → NC1CC[C:1](=[CH2:2])N1N.[FH:3] (loss of hydrogen fluoride): broken C1-H4, C2-F3; formed F3-H4; barrier 269 ± 3 kJ/mol, ΔE = +23 ± 3 kJ/mol

NN1[C@H](CF)C[CH2:3][C@@H:2]1[NH2:1] → NN1C(CF)C[CH:3]=[CH:2]1.[NH3:1] (loss of ammonia): broken N1-C2, C3-H4; formed N1-H4; barrier 302 ± 3 kJ/mol, ΔE = +77 ± 3 kJ/mol

NN1[C@H](CF)C[CH2:3][C@@H:2]1[NH2:1] → NN(C(CF)C[CH3:3])[CH:2]=[NH:1] (rearrangement): broken N1-H4, C2-C3; formed C3-H4; barrier 410 ± 3 kJ/mol, ΔE = +22 ± 3 kJ/mol